Computed reactions, easiest found (gas phase, electronic energies; relative to the pair in contact; products in contact; closed-shell steps only; machine-learned potential, ±0.7 kcal/mol)

reaction, barrier, reaction energy (kcal/mol)
COc1ccc(CN=C=S)cc1.[Br-] >> C[O-].S=C=NCc1ccc(Br)cc1  70.4  49.1
COc1ccc(CN=C=S)cc1.[Br-] >> C=N[C-]=S.COc1ccc(Br)cc1  79.2  61.6
C=[N+]([O-])[O-].N#Cc1ccc(C2=CC2)cc1 >> C=C(C=O)c1ccc(C#N)cc1.C=N[O-]  35.4  -50.2
C[S-].S=C=NCC1CC1 >> CS/C([S-])=N\CC1CC1  4.8  -10.8
C[S-].S=C=NCC1CC1 >> C=CCCSC.N#C[S-]  37.1  -36.1
O=C(O)CN=C=S.[Cl-] >> N#C[S-].O=C(O)CCl  18.5  -0.9
Fc1ccc(CN=C=S)cc1.[Br-] >> Fc1ccc(CBr)cc1.N#C[S-]  24.6  5.8
Fc1ccc(CN=C=S)cc1.[Br-] >> C=C1C=CC(F)=CC1Br.N#C[S-]  48.5  34.7
O=C(O)CN=C=S.[Br-] >> N#C[S-].O=C(O)CBr  22.3  6.3
O=C(O)CN=C=S.[Br-] >> CN=C=S.O=C=O.[Br-]  43.5  -13.1
O=C(O)CN=C=S.[Br-] >> O=[C-]O.S=C=NCBr  69.8  68.1
CC#CCN=C=S.[CH2-]C#N >> CC#CC/N=C(/[S-])CC#N  3.5  -30.1
CC#CCN=C=S.[CH2-]C#N >> CC#C/C=N\[C-]=S.CC#N  4.7  -11.8
CC#CCN=C=S.[CH2-]C#N >> C/C(=[C-]/CN=C=S)CC#N  10.7  -14.5
CC#CCN=C=S.[CH2-]C#N >> CC1=C(CC#N)CN=C1[S-]  10.8  -69.7
CC#CCN=C=S.[CH2-]C#N >> CC#CCN([C-]=S)CC#N  21.3  6.8
CC#CCN=C=S.[CH2-]C#N >> C=C=NCC#CC.N#C[S-]  21.4  -17.9
C#CCCN=C=S.C=C[O-] >> C#CCC/N=C(/[S-])OC=C  4.8  -10.1